Isomers by computed energy, kcal/mol (electronic energies, gas phase; best shapes found; from a machine-learned potential, ±0.8 kcal/mol)

isomer,energy
C[C@](Br)(CO)[C@@H]1CCOC1=O,0.0
CC(Br)(CO)C1=C(O)OCC1,22.0
CC(=O)/C(CCO)=C(/Br)CO,32.3
CC(Br)(CO)C(=C=O)CCO,34.2
O=C[C@]1(CCO)C[C@@]1(Br)CO,43.1